Calculated relative energies of isomers, kcal/mol (gas phase, no zero-point energy; best shapes found; from a machine-learned potential)

isomer,energy
C/C(N)=C(/O)C#N,0.0
CC(N)(C#N)C=O,3.3 ± 0.5
CC(=N)C(O)C#N,3.7 ± 0.5
C=C(N)C(O)C#N,10.2 ± 0.5
C[C@@]1(N)O[C@H]1C#N,16.4 ± 0.5
C=C(N)OC=C=N,44.5 ± 0.5

isomer,energy
NCC(O)/C=C/C(O)=S,0.0
NCC(O)/C=C/C(=O)S,0.3 ± 0.6
NC[C@@H](O)C[C@H]1SC1=O,5.2 ± 0.6
N[C@@H]1[C@@H](O)[C@@H]1/C=C(\O)S,21.4 ± 0.6
NC[C@@H]1O[C@@H]1/C=C(\O)S,25.0 ± 0.6

isomer,energy
CC[C@H]1C(=N)CC(=S)[C@H]1C,0.0
CCCC1CC(=N)CC1=S,1.6 ± 0.7
CC[C@@H]1[C@@H]2C[C@@]1(N)CC2=S,15.3 ± 0.7
CC[C@@H]1[C@@H]2C[C@@]1(N)C=C2S,32.8 ± 0.7

isomer,energy
C=CC(O)/C=C/C(=O)[Si](C)(C)C,0.0
C[C@@H]1O[C@@H]1/C=C/C(=O)[Si](C)(C)C,6.4 ± 0.8
C=C1[C@@H](/C=C(\O)[Si](C)(C)C)[C@H]1O,21.8 ± 0.8

isomer,energy
OC1CC=CO1,0.0
OC1C=CCO1,3.5 ± 0.2
O=C/C=C\CO,9.2 ± 0.2
O/C=C\C=C\O,11.0 ± 0.3
O=CCC1CO1,21.2 ± 0.2
O/C=C\C1CO1,24.3 ± 0.2
OC=C=CCO,32.0 ± 0.2
OCC1C=CO1,32.2 ± 0.2

isomer,energy
CC1(C)CNCC1F,0.0
C[C@@H]1[C@H](C)NC[C@@H]1F,0.5 ± 0.6
C=NCC(F)C(C)C,12.2 ± 0.6
C=NCC(C)(C)CF,12.8 ± 0.6